Calculated reactions, lowest barriers found (electronic energies, gas phase; products apart; closed-shell steps only; machine-learned potential)

From CCN(C/C=C/F)OC
  C=O.CCNC/C=C/F   barrier 2.46 ± 0.09 eV; reaction energy -0.75 ± 0.03 eV  (loss of formaldehyde)
  CC/N=C\C=C\F.CO   barrier 2.62 ± 0.03 eV; reaction energy -0.82 ± 0.03 eV  (loss of methanol)